Computed reactions, easiest found (electronic energies, gas phase; reactants and products apart; closed-shell steps only)

Start: C=C(N)CN=O.CC(O)(Cl)CS
1. C[C@](N)(CN=O)SC[C@](C)(O)Cl; Ea = 140 ± 4 kJ/mol, ΔE -76 ± 4 kJ/mol
2. C[C@@](O)(Cl)CSC[C@H](N)CN=O; Ea = 254 ± 4 kJ/mol, ΔE -62 ± 4 kJ/mol
3. C[C@@](Cl)(CS)OC[C@@H](N)CN=O; Ea = 271 ± 4 kJ/mol, ΔE -24 ± 4 kJ/mol
4. C[C@@](O)(Cl)CSC[C@@H](N)CN=O; Ea = 283 ± 4 kJ/mol, ΔE -55 ± 4 kJ/mol
Start: CC(C)=C(N)C1=CCO1
1. C=CC(=O)C(N)=C(C)C; Ea = 111 ± 3 kJ/mol, ΔE -106 ± 3 kJ/mol
2. C=C(C)/C(N)=C1\CCO1; Ea = 157 ± 3 kJ/mol, ΔE -20 ± 3 kJ/mol
3. C#CC(N)=C(C)C.C=O; Ea = 282 ± 3 kJ/mol, ΔE 90 ± 3 kJ/mol
4. CC(C)=C([NH3+])[C-]1C=CO1; Ea = 311 ± 3 kJ/mol, ΔE 278 ± 3 kJ/mol
Start: O=C(Cl)C1=NCOC1
1. [O-]/C(Cl)=C1\COC=[NH+]1; Ea = 252 ± 3 kJ/mol, ΔE 69 ± 2 kJ/mol
2. C=NC(C=O)C(=O)Cl; Ea = 268 ± 2 kJ/mol, ΔE 44 ± 2 kJ/mol
3. O/C(Cl)=C1\COC=N1; Ea = 395 ± 3 kJ/mol, ΔE 24 ± 2 kJ/mol
Start: NCC(=S)CCl
1. N[C@@H]1S[C@@H]1CCl; Ea = 158 ± 2 kJ/mol, ΔE -17 ± 2 kJ/mol
2. SC1(CCl)CN1; Ea = 174 ± 2 kJ/mol, ΔE 43 ± 2 kJ/mol
3. NCC1(Cl)CS1; Ea = 210 ± 2 kJ/mol, ΔE -4 ± 2 kJ/mol
4. N/C=C(/S)CCl; Ea = 227 ± 2 kJ/mol, ΔE -21 ± 2 kJ/mol
5. NC/C(S)=C\Cl; Ea = 234 ± 2 kJ/mol, ΔE 3 ± 2 kJ/mol
Start: C=C/N=N/C.CC1C=C(Cl)N1
1. C[C@@H]1N[C@@]2(Cl)CC=NN(C)[C@@H]12; Ea = 87 ± 3 kJ/mol, ΔE -211 ± 3 kJ/mol
2. C[C@@H]1N[C@@]2(Cl)[C@@H]1CC=NN2C; Ea = 93 ± 3 kJ/mol, ΔE -213 ± 3 kJ/mol
3. C=C[N-]N(C)[C@@H]1C(Cl)=[NH+][C@@H]1C; Ea = 133 ± 9 kJ/mol, ΔE 86 ± 9 kJ/mol
4. C=CN([N-]C)[C@@H]1C(Cl)=[NH+][C@H]1C; Ea = 149 ± 9 kJ/mol, ΔE 112 ± 9 kJ/mol
5. CN/N=C/CN1C(Cl)=CC1C; Ea = 210 ± 3 kJ/mol, ΔE -84 ± 3 kJ/mol
6. C/C=N\N(C)CC1C=C(Cl)N1; Ea = 233 ± 3 kJ/mol, ΔE -67 ± 3 kJ/mol
Start: C#CC1=NOCO1
1. C#CN=C=O.C=O; Ea = 213 ± 2 kJ/mol, ΔE -80 ± 2 kJ/mol
2. C#CC(=O)N1CO1; Ea = 239 ± 2 kJ/mol, ΔE 79 ± 2 kJ/mol
3. C#C/C=N/OC=O; Ea = 303 ± 2 kJ/mol, ΔE -25 ± 2 kJ/mol
4. C#C[C-]1NOC=[O+]1; Ea = 326 ± 2 kJ/mol, ΔE 248 ± 9 kJ/mol